Computed reactions and their energies (gas phase, electronic energies; products apart; machine-learned potential, ±0.03 eV)

reaction, reaction energy (eV)
O=C1N=NC(O)(F)CO1>>N=NC(=O)OCC(=O)F  -0.27
O=C1N=NC(O)(F)CO1>>F.O=C1COC(=O)N=N1  0.66
O=C1N=NC(O)(F)CO1>>C=O.O=C=N/N=C(\O)F  0.65
O=C1N=NC(O)(F)CO1>>O=C1N=NC(F)(CO)O1  -0.36
O=C1N=NC(O)(F)CO1>>O=C=NNC(O)(F)C=O  -0.01
O=C1N=NC(O)(F)CO1>>N=NC1(F)COC(=O)O1  -0.39